Computed reactant, transition state and product (electronic energies, gas phase; machine-learned potential, ±5 kJ/mol)

O[C@H](/C=C\[C@@H]1CO1)c1ccccc1 → O=CC/C=C\C(O)c1ccccc1

25
reactant, positions in Å
C 0.04 -1.04 2.26
C 0.41 0.13 1.73
C -0.37 1.02 0.80
O -0.27 2.37 1.26
C -1.21 -1.80 2.05
C -1.36 -2.70 0.90
O -2.07 -1.46 0.96
C 0.21 0.97 -0.59
C -0.34 0.10 -1.53
C 0.21 0.01 -2.81
C 1.31 0.78 -3.15
C 1.86 1.65 -2.21
C 1.31 1.74 -0.94
H 0.73 -1.53 2.94
H 1.39 0.52 1.97
H -1.42 0.71 0.76
H -0.62 2.40 2.15
H -1.74 -2.07 2.96
H -0.57 -2.73 0.16
H -1.98 -3.58 0.99
H -1.20 -0.50 -1.26
H -0.23 -0.66 -3.53
H 1.74 0.72 -4.14
H 2.71 2.27 -2.47
H 1.72 2.43 -0.21

25
transition state, 206 kJ/mol above the reactant
C 0.07 -1.00 2.35
C 0.37 0.22 1.78
C -0.37 0.98 0.75
O -0.36 2.36 1.09
C -0.87 -1.98 2.03
C -1.86 -2.03 0.91
O -2.51 -0.84 0.81
C 0.29 0.84 -0.61
C -0.20 -0.08 -1.54
C 0.43 -0.22 -2.77
C 1.54 0.55 -3.08
C 2.02 1.47 -2.16
C 1.40 1.61 -0.92
H 0.69 -1.27 3.19
H 1.22 0.75 2.20
H -1.40 0.58 0.68
H -0.90 2.47 1.87
H -0.95 -2.78 2.76
H -1.38 -2.38 -0.02
H -2.61 -2.79 1.18
H -1.09 -0.65 -1.30
H 0.04 -0.93 -3.49
H 2.03 0.44 -4.04
H 2.87 2.09 -2.40
H 1.76 2.35 -0.21

25
product, -100 kJ/mol relative to the reactant
C -0.65 -1.04 2.14
C 0.02 -0.13 1.43
C -0.45 0.50 0.15
O -0.85 1.84 0.39
C -2.00 -1.60 1.79
C -3.14 -0.61 1.84
O -3.02 0.59 1.89
C 0.67 0.51 -0.87
C 0.81 -0.57 -1.74
C 1.86 -0.61 -2.65
C 2.78 0.44 -2.69
C 2.64 1.52 -1.83
C 1.59 1.56 -0.92
H -0.21 -1.40 3.06
H 0.98 0.23 1.80
H -1.28 -0.07 -0.26
H -1.55 1.79 1.06
H -2.02 -2.03 0.78
H -4.14 -1.07 1.79
H -2.26 -2.42 2.46
H 0.09 -1.38 -1.71
H 1.96 -1.44 -3.32
H 3.59 0.41 -3.41
H 3.34 2.33 -1.86
H 1.46 2.40 -0.25

Bond lengths, start to saddle to product (Å; atoms in order): C5–O7 1.43, 2.34, 2.42; C6–H20 1.08, 1.10, 2.11; C5–H20 2.21, 2.10, 1.09